Calculated relative energies of isomers, kcal/mol (gas phase, no zero-point energy; best shapes found; machine-learned potential, ±0.5 kcal/mol)

isomer,energy
C=C1CCC(C)CCS1,0.0
C=CC(C)CCC(C)=S,13.1
C=CC(C)CCC(=C)S,18.5

---

isomer,energy
C[C@H]1C(=S)S[C@H]1C,0.0
C=CS/C(S)=C/C,17.9
C/C=C1\S[S+]1[CH-]C,39.5
C/C=[S+]\C([S-])=C\C,43.4
C=C[SH+]/C([S-])=C/C,53.6

---

isomer,energy
CN1BNCCN1,0.0
C=NBNCCN,0.9
C=NBN(C)NC,28.5
C[N+]1=NCCN[BH2-]1,38.2
BNCCNN=C,38.8
CN1[BH2-][NH+]=CCN1,45.3
CN1BNC[CH-][NH2+]1,59.6
CN1B[NH2+]C[CH-]N1,76.5

---

isomer,energy
C/C=C1/CCC(=O)OC1,0.0
C=C1C[C@H](C(=O)O)[C@@H]1C,7.8
C/C=C1/CC=C(O)OC1,18.2
C[C@H]1[C@@H]2C=C(O)OC[C@H]12,23.9
C/C=C(\CO)CC=C=O,31.4

---

isomer,energy
CCC1=CCCNN1,0.0
C=C/C=C(/CC)NN,13.1
CCC1=CCC[NH2+][N-]1,26.2

---

isomer,energy
O=C1CNC(=O)C1=S,0.0
[O-]C1=C2[S+]3OC23CN1,40.2
OC1=NCC23O[S+]2[C-]13,52.0
N=CC1OSC1=C=O,65.7